Isomers, calculated energies in kcal/mol (electronic energies, gas phase; best shapes found; from a machine-learned potential, ±0.6 kcal/mol)

| isomer | energy |
|---|---|
| CC(=O)[C@H](N)[C@](C)(N)F | 0.0 |
| C[C@@H]1ON[C@](C)(F)[C@H]1N | 38.4 |
| C=C[C@H](N)[C@@](C)(F)NO | 51.4 |
| C[C@H](F)NO[C@@H](C)C=N | 54.6 |

| isomer | energy |
|---|---|
| C=C1/C(=C\C)C1(C)C(=O)Cl | 0.0 |
| C#CC(=C\C)/C(C)=C(\O)Cl | 1.7 |
| C=C=C(C=C)/C(C)=C(\O)Cl | 5.4 |

| isomer | energy |
|---|---|
| C/C=C1/N=COB1C | 0.0 |
| C/C=C1\B(C)OC1=N | 17.8 |
| CC#CB(C)OC=N | 23.2 |
| CB1O/C1=C(/C)C=N | 40.7 |

| isomer | energy |
|---|---|
| CC1(C)SCCC1=O | 0.0 |
| CC1(C)SCC=C1O | 10.8 |
| CC1CSCC=C1O | 11.8 |
| CC(C)SCC=C=O | 25.6 |
| C=C(C)/C(O)=C\CS | 30.4 |

| isomer | energy |
|---|---|
| CC(=O)C(CO)CC=O | 0.0 |
| CC1=C(CO)CC(O)O1 | 4.3 |
| C/C(CO)=C(/C)OC=O | 6.0 |
| C/C(O)=C(\CO)CC=O | 11.3 |
| C[C@@H]1O[C@@H](O)C[C@]12CO2 | 19.8 |
| CC1=C(CO)[CH-]C(O)[OH+]1 | 86.8 |

| isomer | energy |
|---|---|
| CC1=NN(C)C1(O)F | 0.0 |
| C/N=C(O)/C(C)=N/F | 4.6 |
| CC1=C(O)N(C)N1F | 54.7 |